Calculated relative energies of isomers, kJ/mol (gas phase, no zero-point energy; best shapes found; machine-learned potential, ±3 kJ/mol)

CCCC1=[NH+][BH-](C)C1C  0
BC(CC)C(=N)C(C)C  82
BC(C)(C)C(=N)CCC  86
BC(C)(C)/C(N)=C\CC  107
CCC[BH2-]C(C)(C)C#[NH+]  172

---

CC(=O)OCC(=N)[O-]  0
CC1([O-])NC(=O)CO1  11
C=C([O-])OCC(N)=O  18
CC(=O)O/C=C(/N)[O-]  69

---

O=C1C[C@@H](Cl)CC[C@H]1S  0
O=C1C[C@@H](Cl)C[C@H]1CS  15
C[C@@H](Cl)CC[C@H]1SC1=O  82
C=C(Cl)CCC(S)C=O  110
C=CC(Cl)C/C(O)=C\S  134

---

CC[SiH](C)N  0
CC(C)[SiH2]N  50
C[SiH2]C(C)N  133
C[SiH-]C(C)[NH3+]  353

---

C=C1CCC(C)(O)PC1=C  0
CC1(O)CCC2=C(CC2)P1  27
CC(=O)CCC1=C(P)CC1  50
CCC1=C(PC(C)=O)CC1  53
C[C@@]12CC[C@]3(CC[C@H]3P1)O2  65

---

NCOC(=O)NC(O)O  0
NCOC(N)(C=O)OO  376
NCO[C@@]1(OO)N[C@H]1O  464

---

OC1CCPC1  0
C=CCCPO  19
OCC1CCP1  79

---

NC[C@@H]1CCC[C@@]1(O)Cl  0
CCCC(CN)C(=O)Cl  16
CCCC(Cl)C(=O)CN  47
CCC/C(CN)=C(/O)Cl  76

---

CC1=CCC(Cl)=C1C  0
C=C1CCC(Cl)=C1C  3
CC1=C(C)C(Cl)=CC1  3
CC1=C(Cl)C=CC1C  12

---

SC1=C2CCCC2=CC1  0
C=C1CCCC12SC2=C  91
C#C[C@@]12CCC[C@]1(C)S2  99
C#CC1(S)CCCC1=C  146
C#CCCCC(S)=C=C  254